Loss of hydrogen bromide, calculated barrier and reaction energy (gas phase, electronic energies; relative to the pair in contact; products in contact; closed-shell steps only; from a machine-learned potential, ±0.6 kcal/mol)

(barrier, reaction energy; kcal/mol)
O=[N+]([O-])/C=C\CCO.[Br-] → Br.C#CCCO.O=N[O-]: 59, +48
O=[N+]([O-])/C=C\S.[Br-] → Br.C#CS.O=N[O-]: 62, +60
O=[N+]([O-])/C=C\CCO.[Br-] → Br.C1=COCC1.O=N[O-]: 54, +30
O=[N+]([O-])/C=C\Cc1ccccc1.[Br-] → Br.C#CCc1ccccc1.O=N[O-]: 59, +50
O=[N+]([O-])/C=C\Cl.[Br-] → Br.C#CCl.O=N[O-]: 64, +52